Calculated reactions, lowest barriers found (electronic energies, gas phase; relative to separate molecules; closed-shell steps only; ±0.8 kcal/mol)

FC1C=CN1.NOC1NC1=O
* NO[C@@H]1N=C1O[C@@H]1C[C@H](F)N1, activation energy 21 kcal/mol   reaction energy -26 kcal/mol  (addition)
* O=C1N[C@@H]1ON[C@@H]1C[C@@H](F)N1, activation energy 45 kcal/mol   reaction energy -33 kcal/mol  (addition)
* NO[C@@H]1N[C@@H]1O[C@H]1C=N[C@H]1F, activation energy 50 kcal/mol   reaction energy -12 kcal/mol  (addition)

CCC1=NCCOC1(C)NC
* C=C(NC)/C(CC)=N\CCO, activation energy 62 kcal/mol   reaction energy 13 kcal/mol
* C=C/N=C(/CC)C(C)(O)NC, activation energy 79 kcal/mol   reaction energy 14 kcal/mol